Easiest calculated reactions found for CC(=O)CCC(=O)OC(C)=O, by partner (gas phase, no zero-point energy; reactants and products apart; ±4 kJ/mol)

| partner | products | barrier (kJ/mol) | reaction energy (kJ/mol) |
|---|---|---|---|
| phosphine | CC(=O)CCC(O)(P)OC(C)=O | 197 | -21 |
| phosphaethene | CC(=O)CCC(=O)OPCC(C)=O | 113 | -150 |
| dimethylborane | CB(C)OC(C)OC(=O)CCC(C)=O | 33 | -204 |
| hydrogen cyanide | CC(=O)CCC(=O)O/C=N\C(C)=O | 164 | -27 |
| hydrogen fluoride | CC(=O)CCC(=O)F.CC(=O)O | 59 | -22 |
| hydroxyborane | CC(=O)CCC(=O)OC(C)OBO | 64 | -185 |